Easiest reactions found, calculated (gas phase, no zero-point energy; relative to separate molecules; ±0.5 kcal/mol)

{
  "reactant": "C=CC(=C)C.Oc1ccccc1",
  "reactions_kcal_mol": [
    {
      "product": "C=CC(C)(C)C1C=CC=CC1=O",
      "barrier": 32.6,
      "reaction_energy": 0.0,
      "type": "addition"
    },
    {
      "product": "C/C=C(\\C)COc1ccccc1",
      "barrier": 66.0,
      "reaction_energy": -11.9,
      "type": "addition"
    }
  ]
}